Calculated reaction energies (gas phase, electronic energies; products apart; ±0.6 kcal/mol)

NC(O)(CCO)Cc1ccccc1

| product | reaction energy (kcal/mol) |
|---|---|
| N.O=C(CCO)Cc1ccccc1 | 7.5 |
| N=C(CCO)Cc1ccccc1.O | 14.6 |
| OCC[C@@]1(O)C[C@H]2C=CC=C[C@@H]2N1 | 28.7 |
| CCO.N=C(O)Cc1ccccc1 | 11.0 |

NC(O)Cc1cccs1

| product | reaction energy (kcal/mol) |
|---|---|
| N.O=CCc1cccs1 | 13.1 |
| C=C1CC=CS1.NC=O | 22.0 |
| N=CCc1cccs1.O | 15.2 |
| C=C1CC=CS1.N=CO | 32.7 |
| N[C@@H]1C[C@]2(CC=CS2)O1 | 28.6 |